Easiest reactions found, calculated (gas phase, no zero-point energy; relative to separate molecules; products apart, ions in contact; closed-shell steps only; ±0.03 eV)

{
 "reactant": "CO[C@@H]1C[C@H]1P.N#CC1=CC1F",
 "reactions_ev": [
  {
   "product": "CO[C@@H]1C[C@H]1P/N=C/C1=C[C@@H]1F",
   "reaction_energy": -0.6,
   "barrier": 3.39,
   "type": "addition"
  }
 ]
}

{
 "reactant": "FC1(Cl)NC1=S.NC=C=CN",
 "reactions_ev": [
  {
   "product": "FC1(Cl)N=C1[S-].N/C=C/C=[NH2+]",
   "reaction_energy": -1.72,
   "barrier": -0.29,
   "type": "hydrogen transfer between molecules"
  },
  {
   "product": "N/C=C\\[C@@H](N)SC1=N[C@]1(F)Cl",
   "reaction_energy": -1.87,
   "barrier": 0.04,
   "type": "addition"
  }
 ]
}

{
 "reactant": "C=C1CPSS1.CCOc1onnc1Br",
 "reactions_ev": [
  {
   "product": "CCO[C@@]12ON(C[C@]13CPSS3)N=C2Br",
   "reaction_energy": -0.02,
   "barrier": 1.51,
   "type": "[4+2] cycloaddition"
  },
  {
   "product": "CCOC1(/C=C2/CPSS2)ONN=C1Br",
   "reaction_energy": -0.02,
   "barrier": 2.3,
   "type": "addition"
  }
 ]
}

{
 "reactant": "C=C(C)OCS[SiH2]C",
 "reactions_ev": [
  {
   "product": "C=C(C)O[SiH2]C.C=S",
   "reaction_energy": 0.3,
   "barrier": 1.4
  },
  {
   "product": "C=C(C)OC.C[SiH]=S",
   "reaction_energy": 0.47,
   "barrier": 2.46
  },
  {
   "product": "C=CC.C[SiH]1OCS1",
   "reaction_energy": -0.8,
   "barrier": 2.73,
   "type": "loss of propene"
  },
  {
   "product": "C=C(C)OC=S.C[SiH3]",
   "reaction_energy": 1.46,
   "barrier": 3.12
  },
  {
   "product": "C#CC.C[SiH2]SCO",
   "reaction_energy": 1.27,
   "barrier": 3.58
  },
  {
   "product": "C=C=C.C[SiH2]SCO",
   "reaction_energy": 1.33,
   "barrier": 3.63
  }
 ]
}

{
 "reactant": "CCC(C)/C=C(\\Cl)ON",
 "reactions_ev": [
  {
   "product": "C/C=C/C(Cl)ON.C=C",
   "reaction_energy": 1.0,
   "barrier": 2.65,
   "type": "loss of ethylene"
  },
  {
   "product": "CCC(C)/C(Cl)=C/ON",
   "reaction_energy": -0.07,
   "barrier": 3.63
  }
 ]
}

{
 "reactant": "CC(C)/N=C(/N)CN",
 "reactions_ev": [
  {
   "product": "CC(C)NC(=N)CN",
   "reaction_energy": -0.04,
   "barrier": 2.01,
   "type": "[1,3] hydrogen shift"
  }
 ]
}